Calculated reaction energies (electronic energies, gas phase; reactants and products apart; closed-shell steps only; from a machine-learned potential, ±3 kJ/mol)

Reactions of F[C@]1(Cl)NC[C@@H]2C=C1O2
- O=C1C=CCNC1(F)Cl: reaction energy -303 kJ/mol  (ring opening)

Reactions of C=C(CC)N(CC)C(C)CO
- C=C.CC/C(C)=N/C(C)CO: reaction energy 43 kJ/mol  (loss of ethylene)
- C=C.C=C(CC)NC(C)CO: reaction energy 68 kJ/mol  (loss of ethylene)
- C=C(CC)N(CC)CC.C=O: reaction energy 79 kJ/mol  (loss of formaldehyde)

Reactions of C#C[C@](C)(F)[C@@H](C)S
- C=C=C(C)F.CC=S: reaction energy 102 kJ/mol
- C[C@H]1SC=C[C@]1(C)F: reaction energy -149 kJ/mol
- C#CC(=C)C(C)S.F: reaction energy 50 kJ/mol  (loss of hydrogen fluoride)
- C#C/C(C)=C(/C)S.F: reaction energy 31 kJ/mol  (loss of hydrogen fluoride)
- C=C=C(C)F.C=CS: reaction energy 114 kJ/mol
- C=C1S[C@H](C)[C@@]1(C)F: reaction energy -92 kJ/mol

Reactions of C#CC(Cl)CO.C=CC(=N)CF
- OCC(Cl)C1=CCC=C(CF)N1: reaction energy -247 kJ/mol  ([4+2] cycloaddition)
- N/C(=C\CC#CC(Cl)CO)CF: reaction energy -107 kJ/mol  (addition)
- C=C/C(=C/F)N/C=C/C(Cl)CO: reaction energy -140 kJ/mol  (addition)

Reactions of N#CC1=NC23CC2=C13
- C=C1C#CC(C#N)=N1: reaction energy -113 kJ/mol

Reactions of CC(F)(P)C/C=C(\O)F
- CC(=P)C/C=C(\O)F.F: reaction energy 55 kJ/mol  (loss of hydrogen fluoride)
- CC(F)(P)CC=C=O.F: reaction energy 43 kJ/mol  (loss of hydrogen fluoride)
- C[C@]1(F)CC[C@@](O)(F)P1: reaction energy -80 kJ/mol
- CC(F)(P)CCC(=O)F: reaction energy -88 kJ/mol  ([1,3] hydrogen shift)
- CC(F)C/C=C(/F)OP: reaction energy -6 kJ/mol